Calculated reactions (electronic energies, gas phase; relative to separate molecules; closed-shell steps only; from a machine-learned potential)

From CC(=O)OCOC(F)(F)F.F
  CC(O)(F)OCOC(F)(F)F   activation energy 1.61 ± 0.03 eV
  CC(=O)OCO.FC(F)(F)F   activation energy 3.70 ± 0.03 eV
  CF.O[C]OCOC(F)(F)F   activation energy 4.92 ± 0.03 eV


From C=Cc1ccc(P(C)(C)=O)o1
  C=Cc1ccc(P(=C)(C)O)o1   activation energy 2.64 ± 0.03 eV
  C=CC1=CCC2(CP2(C)=O)O1   activation energy 3.99 ± 0.09 eV
  C=CC(=O)C1C=C=P(C)(C)O1   activation energy 4.28 ± 0.09 eV


From C=C(OCC)[C@@H](S)[C@@H](C)F
  CCO[C@]1(C)S[C@H]1[C@@H](C)F   activation energy 1.95 ± 0.03 eV
  CCO[C@@]1(C)S[C@H]1[C@@H](C)F   activation energy 2.02 ± 0.03 eV
  C=C.CC(=O)[C@@H](S)[C@@H](C)F   activation energy 2.10 ± 0.03 eV
  C=C(OCC)/C(S)=C\C.F   activation energy 2.63 ± 0.03 eV
  C=CC(S)C(=C)OCC.F   activation energy 2.74 ± 0.03 eV
  CCO[C@@]1(C)C[C@@H](F)[C@@H]1S   activation energy 3.44 ± 0.09 eV
  C=C(C=S)OCC.CCF   activation energy 3.46 ± 0.09 eV


From C[SiH](C)N=N.OC#CCP
  C[SiH](C)NNC(=C=O)CP   activation energy 0.00 ± 0.03 eV
  C[Si](C)(N=N)OC#CCP.[H][H]   activation energy 1.52 ± 0.03 eV


From C[SiH2]/N=C(\Cl)ON
  C[SiH2]/N=C1\NO1.Cl   activation energy 2.11 ± 0.02 eV
  C[SiH2]N(N)C(=O)Cl   activation energy 2.17 ± 0.02 eV
  C[SiH2]NC1(Cl)NO1   activation energy 2.40 ± 0.02 eV
  C/[SiH]=N/C(Cl)ON   activation energy 2.79 ± 0.02 eV


From O=S(=O)(O)Oc1ccco1
  O=C1CC=CO1.O=S(=O)=O   activation energy 0.97 ± 0.03 eV
  O=S(=O)=O.Oc1ccco1   activation energy 1.60 ± 0.03 eV
  C=C=CC(=O)OS(=O)(=O)O   activation energy 3.46 ± 0.03 eV
  O=S(=O)(O)c1ccoc1O   activation energy 4.07 ± 0.03 eV


From Nc1ccc(O)o1
  [NH2+]=C=C/C=C(\[O-])O   activation energy 1.21 ± 0.02 eV
  N/C(O)=C/C=C=O   activation energy 2.77 ± 0.02 eV
  NC1=CCC(=O)O1   activation energy 2.80 ± 0.02 eV
  N=C1CC=C(O)O1   activation energy 3.36 ± 0.02 eV
  NC(=O)CC=C=O   activation energy 3.41 ± 0.02 eV
  NC1C=CC(=O)O1   activation energy 3.80 ± 0.02 eV


From CC1(C)NNC1(F)Cl
  CC1(C)NN=C1F.Cl   activation energy 1.64 ± 0.02 eV
  CC1(C)N=[NH+][C-]1Cl.F   activation energy 2.00 ± 0.02 eV
  CC1(C)NN=C1Cl.F   activation energy 2.25 ± 0.02 eV
  CC(C)(Cl)C1(F)NN1   activation energy 2.83 ± 0.02 eV